Calculated reactions (electronic energies, gas phase; reactants and products apart; closed-shell steps only; from a machine-learned potential)

reactant: OC/C([OH:1])=[N:2]\S.c1csc([CH:4]=[O:3])c1
product: OCC(=[O:1])[N:2](S)[CH:4](c1cccs1)[OH:3]
bonds: broken O1–H5; formed N2–C4, H5–O3
barrier: 2.8 ± 0.9 kcal/mol
reaction energy: -22.1 ± 0.9 kcal/mol

reactant: O/C([CH2:1]O)=[N:2]/S.c1csc([CH:4]=[O:3])c1
product: O/C(=[CH:1]\O)[N:2](S)[CH:4](c1cccs1)[OH:3]
bonds: broken C1–H5; formed N2–C4, H5–O3
barrier: 36.1 ± 0.9 kcal/mol
reaction energy: +3.9 ± 0.9 kcal/mol

reactant: O/C([CH2:1]O)=[N:2]/S.O=Cc1c[cH:3][cH:4]s1
product: O=CC1=C[CH2:3][CH:4]([N:2](S)/C(O)=[CH:1]/O)S1
bonds: broken C1–H5; formed N2–C4, H5–C3
barrier: 49.9 ± 0.9 kcal/mol
reaction energy: +8.5 ± 0.9 kcal/mol

reactant: CCC1CC[S+:3]2[BH2-:1][C:2]12C
product: CC[C@@H]1CC[S:3][BH:1][C@@H:2]1C
bonds: broken B1–H4, C2–S3; formed C2–H4
barrier: 37.0 ± 0.6 kcal/mol
reaction energy: -18.9 ± 0.6 kcal/mol

reactant: CCC1CC[S+:3]2[BH2-][C:1]12[CH3:2]
product: CCC1CC[SH+:3][BH2-][C:1]1=[CH2:2]
bonds: broken C1–S3, C2–H4; formed S3–H4
barrier: 50.3 ± 0.6 kcal/mol
reaction energy: +18.5 ± 0.6 kcal/mol

reactant: CCC1C2(C)[BH2-][S+:1]2[CH2:2][CH2:3]1
product: CCC(C1(C)[BH2-][SH+:1]1)[CH:3]=[CH2:2]
bonds: broken S1–C2, C3–H4; formed S1–H4
barrier: 87.1 ± 0.7 kcal/mol
reaction energy: +23.4 ± 0.6 kcal/mol

reactant: CC(C)(CO)[CH2:1][S:2][NH2:3]
product: CC(C)(CO)[CH:1]=[S:2].[NH3:3]
bonds: broken C1–H4, S2–N3; formed N3–H4
barrier: 62.8 ± 0.6 kcal/mol
reaction energy: +11.2 ± 0.6 kcal/mol

reactant: C[C:1](C)(CO)[CH2:2]S[NH2:3]
product: C[CH:1](C)CO.S(=[CH2:2])=[NH:3]
bonds: broken C1–C2, N3–H4; formed C1–H4
barrier: 88.0 ± 2.1 kcal/mol
reaction energy: +47.1 ± 0.6 kcal/mol

reactant: NSC[C:2](CO)([CH3:1])[CH3:3]
product: NSC[C:2](CO)=[CH2:1].[CH4:3]
bonds: broken C1–H4, C2–C3; formed C3–H4
barrier: 96.8 ± 2.1 kcal/mol
reaction energy: +23.5 ± 0.6 kcal/mol

reactant: C[C:1](C)(CSN)[CH2:2][OH:3]
product: C[CH:1](C)CSN.[CH2:2]=[O:3]
bonds: broken C1–C2, O3–H4; formed C1–H4
barrier: 98.4 ± 0.6 kcal/mol
reaction energy: +24.3 ± 0.6 kcal/mol

reactant: CCCC(C)[N:1]1C=C[C:2]1(O)O
product: CCCC(C)/[N:1]=C/C=[C:2](O)O
bonds: broken N1–C2
barrier: 20.6 ± 0.8 kcal/mol
reaction energy: -35.0 ± 0.8 kcal/mol

reactant: CCCC(C)[N:1]1C=C[C:2]1(O)O
product: CCCC(C)/[N:1]=C\C=[C:2](O)O
bonds: broken N1–C2
barrier: 37.8 ± 0.8 kcal/mol
reaction energy: -19.4 ± 0.8 kcal/mol

reactant: CCCC(C)N1C=C[C:1]1([OH:2])[OH:3]
product: CCCC(C)N1C=C[C:1]1=[O:2].[OH2:3]
bonds: broken C1–O3, O2–H4; formed O3–H4
barrier: 44.6 ± 0.8 kcal/mol
reaction energy: +1.4 ± 0.8 kcal/mol

reactant: CC[CH2:1][CH:2](C)[N:3]1C=[CH:4]C1(O)O
product: CC/[CH:1]=[CH:2]\C.OC1(O)[N:3]=C[CH2:4]1
bonds: broken C1–H5, C2–N3; formed C4–H5
barrier: 52.9 ± 0.8 kcal/mol
reaction energy: +11.2 ± 0.8 kcal/mol

reactant: CC(CC[CH3:1])N1C(O)(O)[CH:3]=[CH:2]1
product: C[C@H]1CC[CH2:1][C@@H:3]2C(O)(O)N1[CH2:2]2
bonds: broken C1–H4; formed C1–C3, C2–H4
barrier: 102.2 ± 0.8 kcal/mol
reaction energy: -22.4 ± 0.8 kcal/mol

reactant: COBC(=[CH2:1])[NH2:2].FC1NC[CH:4]=[N:3]1
product: COBC([CH2:1][C@H:4]1CN[C@H](F)[NH:3]1)=[NH:2]
bonds: broken N2–H5; formed C1–C4, H5–N3
barrier: 22.3 ± 0.8 kcal/mol
reaction energy: -18.7 ± 0.8 kcal/mol

reactant: C=C(BOC)[NH2:1].FC1NC[CH:3]=[N:2]1
product: C=C(BOC)[NH:1][C@@H:3]1CN[C@H](F)[NH:2]1
bonds: broken N1–H4; formed N1–C3, H4–N2
barrier: 39.9 ± 0.9 kcal/mol
reaction energy: -18.0 ± 0.8 kcal/mol

reactant: N/[CH:1]=N\[O:2][CH2:3]C1=[CH:4]P1
product: N[C@@H:1](N=[O:2])[C@@H:4]1PC1=[CH2:3]
bonds: broken O2–C3; formed C1–C4
barrier: 43.1 ± 0.7 kcal/mol
reaction energy: +7.0 ± 0.6 kcal/mol

reactant: N/C=N\OC[C:1]1=C[PH:2]1
product: N/C=N\OC[CH:1]1C=[P:2]1
bonds: broken P2–H3; formed C1–H3
barrier: 49.2 ± 0.6 kcal/mol
reaction energy: -4.7 ± 0.6 kcal/mol

reactant: N/[CH:1]=[N:2]\OC[C:3]1=C[PH:4]1
product: N[C@@H:1]1[NH:2]OC[C@:3]12C=[P:4]2
bonds: broken P4–H5; formed C1–C3, N2–H5
barrier: 54.9 ± 0.7 kcal/mol
reaction energy: -3.2 ± 0.6 kcal/mol

reactant: N/[CH:1]=[N:2]\OCC1=C[PH:3]1
product: N[CH2:1][N:2]1OCC2=C[P:3]21
bonds: broken P3–H4; formed C1–H4, N2–P3
barrier: 72.6 ± 0.6 kcal/mol
reaction energy: +15.6 ± 0.6 kcal/mol